Computed reactions, easiest found (electronic energies, gas phase; products apart; machine-learned potential)

# COC/C(Br)=C/CO
  C=C(Br)CCO.C=O   energy change 8.8 ± 0.6 kcal/mol, barrier 51.4 ± 0.6 kcal/mol  (loss of formaldehyde)
  Br.COC=C=CCO   energy change 29.8 ± 0.6 kcal/mol, barrier 67.4 ± 0.6 kcal/mol  (loss of hydrogen bromide)
  CO/C(=C/CO)CBr   energy change -5.3 ± 0.6 kcal/mol, barrier 71.6 ± 0.6 kcal/mol
  C=C=C(Br)COC.O   energy change 24.9 ± 0.6 kcal/mol, barrier 74.2 ± 0.6 kcal/mol  (loss of water)
  C=CC(O)(Br)COC   energy change -6.6 ± 0.6 kcal/mol, barrier 75.8 ± 0.6 kcal/mol  ([1,3] shift of a group)
  COC[C@@H](Br)[C@@H]1CO1   energy change 10.0 ± 0.6 kcal/mol, barrier 76.5 ± 0.6 kcal/mol
  C=C/C(Br)=C\OC.O   energy change 6.7 ± 0.6 kcal/mol, barrier 83.7 ± 0.6 kcal/mol  (loss of water)
  C.O=C/C(Br)=C/CO   energy change -2.5 ± 0.6 kcal/mol, barrier 89.2 ± 2.1 kcal/mol  (loss of methane)